Calculated reaction energies (gas phase, electronic energies; products apart; from a machine-learned potential, ±0.6 kcal/mol)

C/N=C(/CC(N)=O)OC
* C/N=C(/CC(=N)O)OC, energy change 13.6 kcal/mol
* CN/C(=C\C(N)=O)OC, energy change 1.9 kcal/mol
* C/N=C(/C=C(\N)O)OC, energy change 14.3 kcal/mol
* C.C=NC(=O)CC(N)=O, energy change 1.4 kcal/mol
* C/N=C1/CC(N)(O)CO1, energy change 5.5 kcal/mol